Calculated barriers for different R in [R]C=O with water (addition) (gas phase, electronic energies; relative to separate molecules; lowest routes found; ±1.5 kJ/mol)

R = hydroxy: O.O=CO → OC(O)O

| R | barrier relative to R = H (kJ/mol) | reaction energy (kJ/mol) |
|---|---|---|
| methylsulfinyl | -31 | -68 |
| carbamoyl | -11 | -52 |
| allyl | -6 | -53 |
| fluoromethyl | -3 | -55 |
| H | 0 | -58 |
| cyano | 1 | -54 |
| cyclobutyl | 4 | -45 |
| dihydroxyboryl | 10 | -44 |
| dimethylamino | 11 | 23 |
| 2-thienyl | 14 | -23 |
| acetoxy | 19 | -53 |
| amino | 21 | 9 |
| hydroxy | 25 | 6 |
(R = H: 149 kJ/mol)